Computed barriers and reaction energies (electronic energies, gas phase; reactants and products apart)

CNC(N=C(C)[CH3:2])=[NH:1] → CN/C(=N/C(C)=[CH2:2])[NH2:1] ([1,5] hydrogen shift): broken C2–H3; formed N1–H3; barrier 127 ± 2 kJ/mol, energy change 10 ± 2 kJ/mol

CNC(N=[C:2](C)C)=[NH:1] → CNC1=N[C:2](C)(C)[NH:1]1 (ring closure (ring of 4)): formed N1–C2; barrier 158 ± 2 kJ/mol, energy change 49 ± 2 kJ/mol

CNC(=N)[N:1]=C(C)[CH3:2] → CNC(=N)[NH:1]C(C)=[CH2:2] ([1,3] hydrogen shift): broken C2–H3; formed N1–H3; barrier 283 ± 2 kJ/mol, energy change 27 ± 2 kJ/mol

CNC(N=[C:2](C)[CH3:3])=[NH:1] → CNC1=N[CH:2](C)[CH2:3][NH:1]1 (rearrangement): broken C3–H4; formed N1–C3, C2–H4; barrier 330 ± 9 kJ/mol, energy change -22 ± 2 kJ/mol

OC(C(Cl)=[CH2:3])=[O:4].OC/[CH:1]=[CH:2]\CF → OC[C@H:1]1[C@@H:2](CF)[CH2:3]C(Cl)=C(O)[O:4]1 ([4+2] cycloaddition): formed C1–O4, C2–C3; barrier 109 ± 4 kJ/mol, energy change -83 ± 4 kJ/mol

O=C(O)[C:4](Cl)=[CH2:3].OC/[CH:1]=C\[CH2:2]F → O=C(O)[C@:4](Cl)([C@H:1](/C=[CH:2]/F)CO)[CH3:3] (addition): broken C2–H5; formed C1–C4, H5–C3; barrier 132 ± 4 kJ/mol, energy change -114 ± 4 kJ/mol

CB(C)[C:2](N(C)SC[SH:3])=[CH2:1] → CB(C)[C:2]1([CH3:1])N(C)SC[S:3]1 (rearrangement): broken S3–H4; formed C1–H4, C2–S3; barrier 120 ± 3 kJ/mol, energy change -61 ± 3 kJ/mol

CB(C)C(=[CH2:1])[N:2](C)[S:3][CH2:4]S → CB(C)/C([CH3:1])=[N:2]/C.S[CH:4]=[S:3] (fragmentation): broken N2–S3, C4–H5; formed C1–H5; barrier 179 ± 3 kJ/mol, energy change 42 ± 3 kJ/mol

C=C([B:1](C)C)[N:2](C)[S:3][CH2:4]S → C=C([B-:1](C)(C)/[S+:3]=[CH:4]/S)[NH:2]C (rearrangement): broken N2–S3, C4–H5; formed B1–S3, N2–H5; barrier 220 ± 3 kJ/mol, energy change -3 ± 3 kJ/mol

CB(C)C(=[CH2:1])[N:2](C)[S:3][CH2:4][SH:5] → CB(C)/C([CH2:1][SH:5])=[N:2]/C.[S:3]=[CH2:4] (fragmentation): broken N2–S3, C4–S5; formed C1–S5; barrier 224 ± 3 kJ/mol, energy change 85 ± 3 kJ/mol

C=[C:1]([B:2](C)C)[N:3](C)[S:4]CS → C=[C:1]=[N:3]C.C[B:2](C)[S:4]CS (fragmentation): broken C1–B2, N3–S4; formed B2–S4; barrier 231 ± 3 kJ/mol, energy change 1 ± 3 kJ/mol

C=C(B(C)C)[N:1](C)[S:2][CH2:3][SH:4] → C=C(B(C)C)[N:1](C)[SH:4].[S:2]=[CH2:3] (fragmentation): broken N1–S2, C3–S4; formed N1–S4; barrier 296 ± 3 kJ/mol, energy change 119 ± 3 kJ/mol